Calculated reaction energies (gas phase, no zero-point energy; reactants and products apart; closed-shell steps only; machine-learned potential, ±0.6 kcal/mol)

NO[CH2:4][CH:3](OO)[O:2]C#[CH:1] → C(=[CH2:1])=[O:2].NO/[CH:4]=[CH:3]\OO (loss of ketene): broken O2–C3, C4–H5; formed C1–H5; ΔE = -11.6 kcal/mol

NOC[CH:3]([O:2]C#[CH:1])[O:4][OH:5] → C(=[CH:1][OH:5])=[O:2].NOC[CH:3]=[O:4] (fragmentation): broken O2–C3, O4–O5; formed C1–O5; ΔE = -63.0 kcal/mol

NOCC(OC#[CH:1])O[OH:2] → NOCC1O[C][CH2:1][O:2]O1 (rearrangement): broken O2–H3; formed C1–O2, C1–H3; ΔE = +7.9 kcal/mol

---

CBC=[C:2]=[N:3]N.CSPC[NH2:1] → CB/C=[C:2](/[NH:1]CPSC)[NH:3]N (addition): broken N1–H4; formed N1–C2, H4–N3; ΔE = -30.8 kcal/mol

---

N#C[N:1]([OH:2])[CH2:3]C=[O:4] → C(=[CH2:3])[OH:4].N#C[N:1]=[O:2] (fragmentation): broken N1–C3, O2–H5; formed O4–H5; ΔE = +40.9 kcal/mol

N#C[N:1]([OH:2])[CH2:3]C=O → N#C/[N:1]=[CH:3]/C=O.[OH2:2] (loss of water): broken N1–O2, C3–H4; formed O2–H4; ΔE = -26.0 kcal/mol

N#CN(O)[CH2:1]C=[O:2] → N#CN(O)/[CH:1]=C/[OH:2] ([1,3] hydrogen shift): broken C1–H3; formed O2–H3; ΔE = +8.8 kcal/mol

O[N:2](C#[N:1])[CH2:3]C=[O:4] → O[N:2]=C=[N:1][O:4]C=[CH2:3] ([3,3] sigmatropic shift): broken N2–C3; formed N1–O4; ΔE = +57.0 kcal/mol

O=[CH:4][CH2:3][N:2](O)C#[N:1] → O=[C:4]=[CH2:3].O[N:2]=C=[NH:1] (loss of ketene): broken N2–C3, C4–H5; formed N1–H5; ΔE = +22.9 kcal/mol

O=CCN([C:2]#[N:1])[OH:3] → O=CCN1[C:2](=[NH:1])[O:3]1 (rearrangement): broken O3–H4; formed N1–H4, C2–O3; ΔE = +12.7 kcal/mol

---

C[SiH]1C[NH:1][CH2:2][NH:3]/C1=[CH:4]/F → C[SiH](C[N:1]=[CH2:2])C(=[NH:3])[CH2:4]F (rearrangement): broken N1–H5, C2–N3; formed C4–H5; ΔE = +5.4 kcal/mol

C[SiH]1C[NH:1][CH2:2][NH:3]/C1=C/F → C[SiH](C[NH2:1])/C(=C\F)[N:3]=[CH2:2] (rearrangement): broken N1–C2, N3–H4; formed N1–H4; ΔE = +11.2 kcal/mol

C[SiH]1C[NH:1][CH2:2][NH:3]/C1=C/F → C[SiH](C[N:1]=[CH2:2])/C(=C\F)[NH2:3] (rearrangement): broken N1–H4, C2–N3; formed N3–H4; ΔE = +6.0 kcal/mol